Calculated reactions (gas phase, no zero-point energy; relative to the pair in contact; ±0.5 kcal/mol)

# CC(C)CBr.[Br-]

| product | barrier (kcal/mol) |
|---|---|
| Br.C=C(C)C.[Br-] | 24.9 |